Loss of hydrogen bromide, calculated (gas phase, no zero-point energy; products apart; closed-shell steps only; machine-learned potential, ±0.6 kcal/mol)

(barrier, reaction energy; kcal/mol)
- C=N[C@@](Br)(C[C@H](C)Cl)OCS → Br.C=N/C(=C/C(C)Cl)OCS: 24.9, 20.2
- SCCNC(Br)CCl → Br.SCCN/C=C\Cl: 28.1, 20.4
- CCCC(F)(Br)OC → Br.CC/C=C(/F)OC: 35.0, 27.5
- NCC1(Br)CPC1 → Br.NCC1=CPC1: 46.2, 24.8
- C=C(OCC)C(C)(Br)CCC → Br.C=C(OCC)/C(C)=C/CC: 46.2, 18.1
- C=C(C(C)Br)C(CC)CC → Br.C=CC(=C)C(CC)CC: 47.0, 20.6
- C=CC(C)(C)C(C)(Cl)Br → Br.C=CC(C)(C)C(=C)Cl: 48.0, 18.6
- C[C@]1(Br)CC(=S)[C@@]1(C)O → Br.CC1=CC(=S)C1(C)O: 48.0, 18.2
- CSP[C@@H](Br)[C@H](C)O → Br.CS/P=C\C(C)O: 53.2, 17.4
- CC(Br)C/C(O)=C\F → Br.C/C=C\C(O)=C/F: 56.9, 22.4
- CC1(CCCBr)CC1 → Br.C=CCC1(C)CC1: 58.6, 21.7
- CN1CC1(Br)CBr → Br.CN1C=C1CBr: 64.4, 57.8